Easiest reactions found, calculated (electronic energies, gas phase; reactants and products apart; closed-shell steps only)

reaction, barrier, reaction energy (kcal/mol)
SC1OCO1 >> C=O.O=CS  33.8 ± 0.4  -7.0 ± 0.4
SC1OCO1 >> OCOC=S  39.1 ± 0.3  -22.8 ± 0.4
SC1OCO1 >> S=C1OCO1.[H][H]  77.4 ± 0.3  12.2 ± 0.3
FC(S)C(=S)Cl.OCN(F)Cl >> Cl.FC(S)C(=S)OCN(F)Cl  38.2 ± 0.8  -4.8 ± 0.8
FC(S)C(=S)Cl.OCN(F)Cl >> OCN(Cl)S[C@](F)(Cl)[C@@H](F)S  44.7 ± 2.1  -49.6 ± 0.8
C#CC1=NCC=C(C)N1 >> C#CC#N.C=CC(C)=N  49.9 ± 0.7  24.9 ± 0.6
C#CC1=NCC=C(C)N1 >> C#CC1=N[C@H](C)[C@@H]2CN12  79.2 ± 0.6  22.0 ± 0.6
CO[C@]1(O)C[C@@H]1CN=O >> COC(=O)CCCN=O  47.9 ± 0.7  -36.3 ± 0.6
CO[C@]1(O)C[C@@H]1CN=O >> CO.O=NCC1CC1=O  51.9 ± 0.6  26.3 ± 0.6
CO[C@]1(O)C[C@@H]1CN=O >> COC(=O)C(C)CN=O  54.5 ± 0.7  -35.8 ± 0.6
CO[C@]1(O)C[C@@H]1CN=O >> COC1=C(CN=O)C1.O  84.0 ± 0.7  42.2 ± 0.6
O=C(F)C1=COCCC1 >> C=C.C=C(C=O)C(=O)F  55.7 ± 0.6  39.1 ± 0.6
O=C(F)C1=COCCC1 >> C=CCC(C=O)C(=O)F  72.8 ± 0.6  15.0 ± 0.6
O=C(F)C1=COCCC1 >> C=CC/C(=C\O)C(=O)F  79.0 ± 0.6  14.6 ± 0.6
O=C(F)C1=COCCC1 >> O[C@]1(F)C2=CCCO[C@@H]21  84.3 ± 0.6  69.3 ± 0.6
O=C(F)C1=COCCC1 >> C=COCC(=C)C(=O)F  98.6 ± 0.6  29.3 ± 0.6
CCP(CCC#N)SC >> C/C=P\CCC#N.CS  72.6 ± 0.6  39.7 ± 0.6
CCP(CCC#N)SC >> CCCP(CC#N)SC  114.8 ± 0.7  -0.2 ± 0.6
CCC1(C)C=COC1 >> CC[C@]1(C)C[C@H]1C=O  55.9 ± 0.3  3.3 ± 0.3
CCC1(C)C=COC1 >> C=C.CC1=CCOC1  65.4 ± 0.3  28.7 ± 0.3
CCC1(C)C=COC1 >> CCC(=CC=O)CC  71.3 ± 0.3  -2.4 ± 0.4
CCC1(C)C=COC1 >> C[C@H]1[C@@H]2COC[C@]12C  86.2 ± 0.4  7.1 ± 0.3
CCC1(C)C=COC1 >> CC[C@]1(C)[C@H]2CO[C@H]21  94.9 ± 0.3  33.6 ± 0.3
CCC1(C)C=COC1 >> C[C@]12CC[C@H](C1)OC2  102.9 ± 0.3  -11.1 ± 0.3
CCC1(C)C=COC1 >> C[C@]12CC[C@H]1COC2  108.7 ± 0.3  4.8 ± 0.3
CC[C@]1(OO)[C@@H](C)C1(C)C >> C=C(C)C(C)C(=O)CC.O  20.0 ± 2.0  -66.3 ± 0.4